Computed barriers for different R in [R]c1ccccn1 with ammonium (hydrogen transfer between molecules) (gas phase, no zero-point energy; relative to the pair in contact; products in contact; lowest routes found; machine-learned potential, ±0.6 kcal/mol)

R = carbamoyl: NC(=O)c1ccccn1.[NH4+] → N.NC(=O)c1cccc[nH+]1

R,barrier / kcal/mol,reaction energy / kcal/mol
fluoro,1.5,+0.3
carbamoyl,0.8,-2.4
aminomethyl,1.5,-1.8
chloro,0.7,-1.6
fluoromethyl,0.4,-2.5